Calculated start, saddle point and product (gas phase, no zero-point energy; ±0.012 eV)

C=CCC(O)OC → C=CC.COC=O (loss of propene)

Reactant (Å):
C -0.25 0.68 -0.46
O -1.50 0.07 -0.45
O 0.67 -0.01 -1.27
C 0.29 -0.04 -2.63
C 0.36 0.78 0.93
C 0.54 -0.57 1.54
C -0.22 -1.03 2.54
H -0.42 1.68 -0.89
H -1.43 -0.72 0.10
H 1.10 -0.52 -3.17
H -0.63 -0.61 -2.76
H 0.14 0.97 -3.01
H -0.30 1.39 1.54
H 1.32 1.29 0.84
H 1.30 -1.21 1.11
H -0.99 -0.42 2.99
H -0.08 -2.03 2.94

Transition state (Å), 1.93 eV above it:
C -0.30 0.66 -0.48
O -1.39 0.03 -0.28
O 0.69 0.04 -1.26
C 0.21 -0.23 -2.57
C 0.64 0.94 1.10
C 0.64 -0.38 1.55
C -0.58 -0.96 1.97
H -0.39 1.72 -0.71
H -1.13 -0.77 0.87
H 1.03 -0.69 -3.11
H -0.64 -0.91 -2.53
H -0.08 0.69 -3.07
H -0.04 1.63 1.59
H 1.57 1.37 0.76
H 1.44 -1.03 1.23
H -1.22 -0.36 2.60
H -0.57 -2.02 2.22

Product (Å), at -0.01 eV:
C -0.63 0.65 -1.29
O -1.79 0.38 -1.40
O 0.34 0.20 -2.09
C -0.11 -0.65 -3.15
C 1.16 1.15 2.16
C 0.80 -0.09 1.81
C -0.53 -0.69 2.12
H -0.20 1.29 -0.51
H -1.06 -0.97 1.20
H 0.77 -0.91 -3.71
H -0.59 -1.53 -2.74
H -0.82 -0.12 -3.78
H 0.49 1.79 2.71
H 2.14 1.53 1.92
H 1.50 -0.70 1.26
H -1.16 -0.00 2.67
H -0.42 -1.60 2.71

Bond lengths, start to saddle to product (Å; atoms in order): C1–C5 1.52, 1.86, 3.92; O2–H9 0.96, 1.43, 3.02; C7–H9 2.74, 1.24, 1.09